Isomers, calculated energies in kcal/mol (gas phase, no zero-point energy; best shapes found; ±0.6 kcal/mol)

| isomer | energy |
|---|---|
| C[C@H]1C=CS[C@]1(C)Cl | 0 |
| C[C@]1(Cl)SC[C@@H]2C[C@@H]21 | 6 |
| C=C(Cl)[C@H]1C[C@H]1CS | 27 |
| C[C-]1C2CC2C[S+]1Cl | 33 |